Loss of hydrogen cyanide, calculated (gas phase, electronic energies; products apart; closed-shell steps only; ±2 kJ/mol)

(reaction energy, barrier; kJ/mol)
- N#CC(=O)/C=C1\CCCO1 → C#N.O=C=CC1=CCCO1: 133, 261
- N=CCC(=O)CO → C#N.CC(=O)CO: 28, 391
- N#CCC(S)C=N → C#N.N#CCCS: 39, 432
- C=NC(F)(F)N=O → C#N.ON=C(F)F: -22, 176